Easiest reactions found, calculated (gas phase, no zero-point energy; reactants and products apart; closed-shell steps only; from a machine-learned potential, ±0.5 kcal/mol)

C=C(Br)/C([SiH3])=C/C

| product | barrier (kcal/mol) | reaction energy (kcal/mol) |
|---|---|---|
| CC1CC(Br)=C1[SiH3] | 37.8 | 3.6 |
| Br.C=C=C([SiH3])C=C | 56.6 | 27.6 |
| C/C=C1\[SiH2]C1(C)Br | 57.2 | 14.3 |

* * *

NB/C(O)=N/C(O)Cl

| product | barrier (kcal/mol) | reaction energy (kcal/mol) |
|---|---|---|
| Cl.NBC(=O)/N=C\O | 9.4 | 2.3 |
| NBC(=O)/N=C\Cl.O | 28.4 | 13.1 |
| N/B=C(/O)NC(O)Cl | 86.0 | 44.4 |

* * *

COC(=O)OC.O=CO

| product | barrier (kcal/mol) | reaction energy (kcal/mol) |
|---|---|---|
| COC(O)(OC)OC=O | 16.7 | 9.0 |
| COC(=O)OC(O)OC | 51.4 | 2.6 |
| CO.COC(=O)OC=O | 52.6 | 17.1 |
| COC(O)(OC)C(=O)O | 67.8 | 7.3 |
| COC(OC)OC(=O)O | 73.3 | 4.0 |
| COC(=O)OCC(O)O | 82.9 | -3.1 |

* * *

COC(=O)OCC(=O)O.N

| product | barrier (kcal/mol) | reaction energy (kcal/mol) |
|---|---|---|
| COC(=O)OCC(N)(O)O | 36.9 | 1.0 |
| COC(N)(O)OCC(=O)O | 41.3 | 7.2 |
| CO.NC(=O)OCC(=O)O | 46.4 | 0.1 |

* * *

C=C(C)C(C)SCC

| product | barrier (kcal/mol) | reaction energy (kcal/mol) |
|---|---|---|
| C[C@H]1S[C@@H](C)C1(C)C | 91.9 | -5.8 |
| CC1SCCC1(C)C | 93.3 | -18.6 |

* * *

C=COC.COC(=O)OCCO

| product | barrier (kcal/mol) | reaction energy (kcal/mol) |
|---|---|---|
| COC(=O)OCCOC(C)OC | 45.0 | -20.7 |
| COC(=O)OC(CCCO)OC | 75.8 | -27.8 |
| COC(CC=O)(OC)OCCO | 86.9 | 1.5 |
| COC(=O)O[C@H](CO)[C@H](C)OC | 88.9 | -23.7 |